Lowest calculated barriers found (gas phase, no zero-point energy; products apart; closed-shell steps only)

Reactions of CNC(=N)C(Cl)C1CCC1

| product | barrier (kJ/mol) | reaction energy (kJ/mol) | kind |
|---|---|---|---|
| C/N=C(/N)C(Cl)C1CCC1 | 232 ± 3 | 11 ± 3 | [1,3] hydrogen shift |
| C=C.C=CC(Cl)C(=N)NC | 289 ± 9 | 103 ± 3 | retro-[2+2] cycloaddition |
| CN[C]N.ClC=C1CCC1 | 309 ± 3 | 224 ± 3 |  |
| CCC/C=C/Cl.CNC#N | 347 ± 3 | 73 ± 3 |  |
| CN=C=N.ClCC1CCC1 | 406 ± 3 | 102 ± 3 |  |
| CNC#N.ClCC1CCC1 | 442 ± 3 | 87 ± 3 |  |